Computed reactions, easiest found (electronic energies, gas phase; products apart; closed-shell steps only; from a machine-learned potential)

CNC(C)NO
* C/C=N/O.CN, energy change 6.4 ± 0.4 kcal/mol, Ea = 52.0 ± 0.4 kcal/mol
* C/C=N\O.CN, energy change 6.5 ± 0.4 kcal/mol, Ea = 53.7 ± 0.4 kcal/mol
* CNC(C)=N.O, energy change -39.4 ± 0.4 kcal/mol, Ea = 60.7 ± 0.4 kcal/mol
* C/N=C/NC.O, energy change -28.9 ± 0.4 kcal/mol, Ea = 68.3 ± 0.4 kcal/mol
* CNNC(C)O, energy change -16.9 ± 0.4 kcal/mol, Ea = 68.3 ± 0.4 kcal/mol

C=C[C@@H](P)[C@@H](C)N
* C/C=C/P.CC=N, energy change 16.5 ± 0.5 kcal/mol, Ea = 49.9 ± 0.5 kcal/mol
* C/C=C\P.CC=N, energy change 16.6 ± 0.5 kcal/mol, Ea = 54.6 ± 0.5 kcal/mol
* C/C=C\P.C=CN, energy change 19.6 ± 0.5 kcal/mol, Ea = 58.3 ± 0.5 kcal/mol
* C[C@@H]1P[C@H]1[C@@H](C)N, energy change -6.2 ± 0.5 kcal/mol, Ea = 59.7 ± 2.1 kcal/mol
* C=C/C(P)=C\C.N, energy change 10.4 ± 0.5 kcal/mol, Ea = 62.0 ± 0.5 kcal/mol
* C[C@@H]1N[C@H](C)[C@@H]1P, energy change 5.0 ± 0.5 kcal/mol, Ea = 74.4 ± 0.5 kcal/mol

OC1=C2COCC1CCNO2
* O=C1COC[C@@H]2CCN[C@]12O, energy change -83.1 ± 0.8 kcal/mol, Ea = 9.3 ± 0.8 kcal/mol
* C=C1ONCCC=C1O.C=O, energy change -2.5 ± 0.8 kcal/mol, Ea = 36.5 ± 0.8 kcal/mol